Calculated relative energies of isomers, eV (electronic energies, gas phase; best shapes found)

N=CC#CC1C[SiH2]1  0.00
N=CC=C=C1C[SiH2]1  0.06 ± 0.02
NC=C=C=C1C[SiH2]1  0.55 ± 0.02

C=C(C)CC/N=C/Cl  0.00
C=C[C@@H](C)[C@@H](Cl)N=C  0.09 ± 0.02
C=N[C@@H]1CC[C@@]1(C)Cl  0.09 ± 0.02
C=NC(Cl)/C(C)=C\C  0.14 ± 0.02
C=NC(Cl)C1(C)CC1  0.26 ± 0.02

C=CCNC(=O)CF  0.00
CC(C)=NC(=O)CF  0.01 ± 0.02
CC1CN=C(CF)O1  0.06 ± 0.02
CC1COC(CF)=N1  0.12 ± 0.02
C=C(C)/N=C(\O)CF  0.41 ± 0.02
C/C=C/N=C(\O)CF  0.54 ± 0.02
CC1CN1C(=O)CF  0.73 ± 0.02
C=CC/N=C(\O)CF  0.77 ± 0.02

C/C=C(/C)C(=O)O  0.00
C=CC(C)(O)C=O  1.07 ± 0.01
C=CC(=C)C(O)O  1.25 ± 0.01
C=C[C@@]1(C)O[C@@H]1O  1.74 ± 0.01

CCC[C@@H](Cl)[C@H](N)[SiH3]  0.00
CC[C@@H](Cl)C[C@H](N)[SiH3]  0.07 ± 0.02
CCC[C@@H](Cl)[C@H]([NH3+])[SiH2-]  1.84 ± 0.03

CC(C)CC[Cl+]C(C)(C)C  0.00
C[Cl+]C(C)(C)CCC(C)C  0.33 ± 0.03
CC(C)CC[Cl+]CC(C)C  0.38 ± 0.03